Calculated reaction energies (gas phase, no zero-point energy; reactants and products apart; closed-shell steps only; machine-learned potential, ±3 kJ/mol)

reactant: C[C@](F)(CO)[C@H]1O[C@@H]1S
product: C[C@](F)(CO)[C@@H](O)C=S
reaction energy: -62 kJ/mol

reactant: C[C@](F)(CO)[C@H]1O[C@@H]1S
product: C[C@](F)(CO)[C@@H](S)C=O
reaction energy: -78 kJ/mol

reactant: C[C@](F)(CO)[C@H]1O[C@@H]1S
product: C[C@](F)(CO)[C@H](S)C=O
reaction energy: -89 kJ/mol

reactant: C[C@](F)(CO)[C@H]1O[C@@H]1S
product: C/C(CO)=C1\OC1S.F
reaction energy: 99 kJ/mol

reactant: C=N[Si@]1(F)O[C@](S)(Br)N[C@@H]1C
product: Br.C=N[Si@]1(F)OC(=S)N[C@@H]1C
reaction energy: -17 kJ/mol

reactant: C=N[Si@]1(F)O[C@](S)(Br)N[C@@H]1C
product: C=N[Si@]1(F)O[C@]([S-])(Br)[NH2+][C@@H]1C
reaction energy: 72 kJ/mol

reactant: C=N[Si@]1(F)O[C@](S)(Br)N[C@@H]1C
product: C=N[Si@@](O)(F)[C@@H](C)NC(=S)Br
reaction energy: -70 kJ/mol

reactant: C=N[Si@]1(F)O[C@](S)(Br)N[C@@H]1C
product: C=N[Si@]1(F)OC(Br)=N[C@@H]1C.S
reaction energy: 48 kJ/mol

reactant: CCC(=CPON)CC
product: CCC(C=P)CC.N=O
reaction energy: 172 kJ/mol

reactant: CCC(=CPON)CC
product: C.C=C(/C=P/ON)CC
reaction energy: 52 kJ/mol

reactant: CCC(=CPON)CC
product: CCC1(CC)CPON1
reaction energy: -73 kJ/mol

reactant: CB(O)C(C)=O.N=NCC(=O)F
product: CB(O)C(C)(O)N/N=C\C(=O)F
reaction energy: -101 kJ/mol

reactant: CB(O)C(C)=O.N=NCC(=O)F
product: C=C(OC(O)(F)CN=N)B(C)O
reaction energy: -3 kJ/mol

reactant: CB(O)C(C)=O.N=NCC(=O)F
product: CB(OC(O)(F)CN=N)C(C)=O
reaction energy: 3 kJ/mol

reactant: C=CCN/C=C\Cl
product: C=CCC(Cl)C=N
reaction energy: -30 kJ/mol

reactant: C=CCN/C=C\Cl
product: C=CC.N=C=CCl
reaction energy: 117 kJ/mol

reactant: C=CC(S)N/C=C/B(O)O
product: C=CC([S-])[NH2+]/C=C/B(O)O
reaction energy: 117 kJ/mol

reactant: C=CC(S)N/C=C/B(O)O
product: C=CC([S-])/[NH+]=C/CB(O)O
reaction energy: 95 kJ/mol

reactant: C=CC(S)N/C=C/B(O)O
product: N=CC(C/C=C/S)B(O)O
reaction energy: 2 kJ/mol

reactant: C=CC(S)N/C=C/B(O)O
product: C=C/C=N/C=C/B(O)O.S
reaction energy: 63 kJ/mol

reactant: C=CC(S)N/C=C/B(O)O
product: C=C=CN/C=C/B(O)O.S
reaction energy: 123 kJ/mol

reactant: C=CC(S)N/C=C/B(O)O
product: C=CC(S)/N=C/CB(O)O
reaction energy: -17 kJ/mol

reactant: C=C(CF)N=N.CC(N)C(=N)F
product: C/C(N)=C(\F)NC(C)(CF)N=N
reaction energy: -54 kJ/mol

reactant: C=C(CF)N=N.CC(N)C(=N)F
product: C[C@H](N)[C@](N)(F)C/C(=C/F)N=N
reaction energy: -72 kJ/mol

reactant: C=C(CF)N=N.CC(N)C(=N)F
product: C=C(CF)/N=N/C(=N)C(C)N.F
reaction energy: -10 kJ/mol

reactant: CON(C)C=O.FC1=COCN1
product: CON(C)[C@H](O)[C@H]1OCN=C1F
reaction energy: -104 kJ/mol